Easiest reactions found, calculated (gas phase, no zero-point energy; relative to the pair in contact; products in contact; ±0.3 kcal/mol)

{
  "reactant": "N#CN.[Br-]",
  "reactions_kcal_mol": [
    {
      "product": "N=C=N.[Br-]",
      "barrier": 39.5,
      "reaction_energy": 8.8,
      "type": "hydrogen shift, carried by another molecule"
    },
    {
      "product": "NBr.[C-]#N",
      "barrier": 69.0,
      "reaction_energy": 60.2,
      "type": "substitution at nitrogen"
    }
  ]
}